Easiest reactions found, calculated (gas phase, electronic energies; products apart; closed-shell steps only; ±0.6 kcal/mol)

reactant: NCC(O)COCCl
product: COCC(O)C=N.Cl
reaction energy: 15.9 kcal/mol
barrier: 62.6 kcal/mol

reactant: NCC(O)COCCl
product: [NH3+]C[C-](O)COCCl
reaction energy: 73.7 kcal/mol
barrier: 76.1 kcal/mol

reactant: NCC(O)COCCl
product: C=O.NCC(O)CCl
reaction energy: 12.5 kcal/mol
barrier: 77.3 kcal/mol

reactant: NCC(O)COCCl
product: OCC(O)CNCCl
reaction energy: -4.7 kcal/mol
barrier: 86.0 kcal/mol

reactant: NCC(O)COCCl
product: CN.O=CCOCCl
reaction energy: 21.4 kcal/mol
barrier: 92.2 kcal/mol

reactant: NCC(O)COCCl
product: C=N.OCCOCCl
reaction energy: 29.5 kcal/mol
barrier: 111.3 kcal/mol


reactant: C=C[C@](C)(F)[C@@H]1[BH2-][OH+]1
product: C=CC(C)(F)CBO
reaction energy: -56.3 kcal/mol
barrier: 34.8 kcal/mol

reactant: C=C[C@](C)(F)[C@@H]1[BH2-][OH+]1
product: C=C=C(C)C1[BH2-][OH+]1.F
reaction energy: 24.0 kcal/mol
barrier: 75.1 kcal/mol


reactant: CC[C@H]1CCN=C[C@@H]1F
product: CCC1C=CN=CC1.F
reaction energy: 10.4 kcal/mol
barrier: 68.7 kcal/mol

reactant: CC[C@H]1CCN=C[C@@H]1F
product: CC[C@H]1C[C@H]2N=C[C@@H]12.F
reaction energy: 42.2 kcal/mol
barrier: 101.0 kcal/mol

reactant: CC[C@H]1CCN=C[C@@H]1F
product: C=N/C=C(/F)C(C)CC
reaction energy: 16.6 kcal/mol
barrier: 107.8 kcal/mol